Isomers, calculated energies in kcal/mol (gas phase, no zero-point energy; best shapes found)

CN1O/C(=N\O)CS1  0.0
C/N=[S+]\C/C([O-])=N/O  13.7 ± 2.1
CN1OC(NO)=CS1  14.3 ± 0.6